Substituent effects on [R]C1CCN=N1 ([1,2] hydrogen shift), computed (gas phase, no zero-point energy; closed-shell steps only; lowest routes found; machine-learned potential)

R = cyanomethyl: N#CCC1CCN=N1 → N#CC[C-]1CCN=[NH+]1

R,barrier / kcal/mol,reaction energy / kcal/mol
silyl,62.4 ± 0.4,15.9 ± 0.4
dimethylamino,62.4 ± 0.6,23.8 ± 0.6
4-(trifluoromethyl)phenyl,63.2 ± 1.1,15.2 ± 1.1
oxiranyl,66.1 ± 0.6,20.5 ± 0.6
isopropyl,67.1 ± 0.6,23.1 ± 0.6
fluoromethyl,67.2 ± 0.5,22.6 ± 0.5
isopropenyl,67.4 ± 0.6,13.8 ± 0.6
2-oxopropyl,67.6 ± 0.6,21.6 ± 0.6
benzyl,68.0 ± 0.8,23.2 ± 0.8
carboxymethyl,68.3 ± 0.6,21.8 ± 0.6
cyanomethyl,68.8 ± 0.6,23.4 ± 0.6
hydroxy,69.2 ± 0.4,26.1 ± 0.4
trifluoromethyl,69.4 ± 0.6,21.4 ± 0.6
2-hydroxyethyl,69.4 ± 0.6,22.2 ± 0.6
trifluoromethoxy,70.9 ± 0.7,25.4 ± 0.7